Dissociation: 6 computed examples (electronic energies, gas phase; products in contact; closed-shell steps only)

barrier, reaction energy in kcal/mol
CN(/C=C/CF)CCc1ccccc1 → C=C/C=[N+](/C)CCc1ccccc1.[F-]: 44.3 ± 1.0, 31.1 ± 1.0
CO/C(=C/N)N(C)SC → C/N=C(/C=[NH2+])OC.C[S-]: 26.7 ± 2.1, 20.6 ± 0.6
CSCN(C)/C=C\CCO → C=[S+]C.C[N-]/C=C\CCO: 69.8 ± 2.1, 67.5 ± 2.1
CCOC(=S)C(C)Cl → CC(Cl)C#[S+].CC[O-]: 96.5 ± 2.1, 95.0 ± 2.1
CCC1=CC(N)(Br)CC1 → CCC1=CC(=[NH2+])CC1.[Br-]: 9.8 ± 0.6, -0.6 ± 0.7
CC1CC(NO)=C=N1 → CC1CC(=N)C#[N+]1.[OH-]: 13.9 ± 2.1, 3.7 ± 2.1